Calculated start, saddle point and product (gas phase, electronic energies; ±0.6 kcal/mol)

CC(C(=O)O)S(C)=O → C[CH-][S+](C)O.O=C=O (loss of carbon dioxide)

Start (Å)
C 1.160 -0.797 -1.480
C 0.722 -0.215 -0.139
C 0.560 1.299 -0.232
O 1.412 2.043 0.171
O -0.553 1.738 -0.819
S -0.818 -1.048 0.353
C -1.102 -0.162 1.886
O -1.850 -0.564 -0.621
H 2.078 -0.311 -1.802
H 1.342 -1.867 -1.390
H 0.394 -0.636 -2.236
H 1.456 -0.423 0.640
H -1.179 0.987 -0.955
H -2.044 -0.524 2.283
H -1.162 0.907 1.692
H -0.291 -0.392 2.576

Saddle point (Å), 35 kcal/mol above the start
C 1.629 -0.932 -0.991
C 0.642 -0.186 -0.124
C 0.427 1.866 -0.885
O 1.408 1.994 -1.516
O -0.596 2.252 -0.401
S -0.869 -0.892 0.050
C -1.285 -0.531 1.748
O -2.029 0.003 -0.677
H 2.277 -0.220 -1.500
H 2.257 -1.622 -0.425
H 1.112 -1.505 -1.762
H 1.003 0.249 0.800
H -1.767 0.943 -0.598
H -2.337 -0.755 1.895
H -1.087 0.525 1.928
H -0.663 -1.153 2.385

Product (Å), 24 kcal/mol from the start
C 1.668 -1.115 -0.979
C 0.735 -0.621 0.091
C 0.495 2.503 -0.894
O 1.420 2.350 -1.572
O -0.430 2.678 -0.210
S -0.834 -1.013 0.029
C -1.398 -0.605 1.679
O -1.974 0.057 -0.758
H 1.920 -0.349 -1.715
H 2.602 -1.463 -0.534
H 1.224 -1.954 -1.513
H 1.044 0.183 0.752
H -1.832 0.955 -0.434
H -2.482 -0.649 1.687
H -1.063 0.402 1.926
H -0.970 -1.320 2.372

Changing bonds at start, saddle and product (Å; atoms numbered as listed): C2–C3 1.53, 2.20, 3.28; O5–H13 0.99, 1.77, 2.23; O8–H13 1.72, 0.98, 0.97